Calculated reactions, lowest barriers found (gas phase, electronic energies; reactants and products apart; closed-shell steps only)

Reactions of C=C1C(=O)CC1(O)S
→ C=C(O)C(=C)C(=O)S: activation energy 172 ± 2 kJ/mol, reaction energy -57 ± 2 kJ/mol
→ C=C1C(=O)CC1=S.O: activation energy 179 ± 2 kJ/mol, reaction energy +38 ± 2 kJ/mol
→ C=C1C(=O)CC1=O.S: activation energy 200 ± 2 kJ/mol, reaction energy +38 ± 2 kJ/mol
→ C=C=C(O)CC(O)=S: activation energy 210 ± 2 kJ/mol, reaction energy +27 ± 2 kJ/mol
→ C[C@]12S[C@@]1(O)CC2=O: activation energy 236 ± 2 kJ/mol, reaction energy -19 ± 2 kJ/mol
→ C=CC(=O)CC(O)=S: activation energy 260 ± 3 kJ/mol, reaction energy -78 ± 2 kJ/mol

---

Reactions of CC#C/C(=C\N)C/C=C\C
→ CC=C=C(C=N)C/C=C\C: activation energy 190 ± 3 kJ/mol, reaction energy +13 ± 3 kJ/mol

---

Reactions of CC[C@H]1CCS[C@@H]1CC
→ CC/C=C(\CC)CCS: activation energy 318 ± 9 kJ/mol, reaction energy +83 ± 3 kJ/mol
→ C=C[C@H](CC)[C@H](S)CC: activation energy 325 ± 9 kJ/mol, reaction energy +88 ± 3 kJ/mol

---

Reactions of C=C/C(C)=C(\C#N)CCO
→ CC1=CCN=C=C1CCO: activation energy 248 ± 3 kJ/mol, reaction energy +201 ± 3 kJ/mol

---

Reactions of C=C(C)C(O)(CC)CCl
→ C=C.CC(C)=C(O)CCl: activation energy 254 ± 3 kJ/mol, reaction energy +108 ± 3 kJ/mol
→ C=C(C)/C(=C/Cl)CC.O: activation energy 306 ± 3 kJ/mol, reaction energy +53 ± 3 kJ/mol
→ C=C(C)/C(=C\C)CCl.O: activation energy 310 ± 3 kJ/mol, reaction energy +60 ± 3 kJ/mol
→ C=C(C)C(=O)CC.CCl: activation energy 371 ± 3 kJ/mol, reaction energy +43 ± 3 kJ/mol
→ C=C(C)C(=O)CCl.CC: activation energy 383 ± 3 kJ/mol, reaction energy +55 ± 3 kJ/mol
→ C=CC.CCC(=O)CCl: activation energy 387 ± 3 kJ/mol, reaction energy +66 ± 3 kJ/mol

---

Reactions of NC(=O)O/C(CC=S)=C(/N)Br
→ Br.N=C=C(CC=S)OC(N)=O: activation energy 199 ± 3 kJ/mol, reaction energy +129 ± 3 kJ/mol
→ NC(=O)O.NC(Br)=C=CC=S: activation energy 208 ± 3 kJ/mol, reaction energy +102 ± 3 kJ/mol
→ N=C=O.NC(Br)C(=O)CC=S: activation energy 215 ± 3 kJ/mol, reaction energy +30 ± 3 kJ/mol
→ N/C(Br)=C(/O)CC=S.N=C=O: activation energy 224 ± 3 kJ/mol, reaction energy +72 ± 3 kJ/mol
→ N=C(O)O/C(CC=S)=C(/N)Br: activation energy 228 ± 3 kJ/mol, reaction energy +82 ± 3 kJ/mol
→ N=C(Br)C(CC=S)OC(N)=O: activation energy 235 ± 3 kJ/mol, reaction energy -27 ± 3 kJ/mol

---

Reactions of F[C@H]1CC[C@](Cl)(Br)C1
→ Br.FC1C=C(Cl)CC1: activation energy 192 ± 2 kJ/mol, reaction energy +69 ± 3 kJ/mol
→ Br.FC1CC=C(Cl)C1: activation energy 209 ± 2 kJ/mol, reaction energy +70 ± 3 kJ/mol
→ ClC1(Br)C=CCC1.F: activation energy 241 ± 2 kJ/mol, reaction energy +52 ± 2 kJ/mol
→ Cl.FC1CC=C(Br)C1: activation energy 244 ± 2 kJ/mol, reaction energy +65 ± 2 kJ/mol
→ ClC1(Br)CC=CC1.F: activation energy 264 ± 2 kJ/mol, reaction energy +59 ± 2 kJ/mol
→ F[C@H]1C[C@H](Br)[C@H](Cl)C1: activation energy 268 ± 2 kJ/mol, reaction energy -4 ± 2 kJ/mol
→ F[C@H]1CC[C@H](Cl)[C@@H]1Br: activation energy 278 ± 2 kJ/mol, reaction energy -5 ± 2 kJ/mol

---

Reactions of C/N=C\CC(N)(O)F
→ C/N=C\CC(N)=O.F: activation energy 108 ± 2 kJ/mol, reaction energy -6 ± 2 kJ/mol
→ C/N=C\CC(=N)O.F: activation energy 162 ± 2 kJ/mol, reaction energy +45 ± 2 kJ/mol
→ C/N=C\CC(=O)F.N: activation energy 164 ± 2 kJ/mol, reaction energy +23 ± 2 kJ/mol
→ C=CNC.N=C(O)F: activation energy 240 ± 2 kJ/mol, reaction energy +71 ± 2 kJ/mol
→ C/N=C\CC(=N)F.O: activation energy 256 ± 2 kJ/mol, reaction energy +76 ± 2 kJ/mol

---

Reactions of Cc1c(F)soc1=O
→ CC1(C(F)=S)OC1=O: activation energy 237 ± 9 kJ/mol, reaction energy +88 ± 2 kJ/mol
→ C=C(C(=O)O)C(F)=S: activation energy 293 ± 9 kJ/mol, reaction energy -15 ± 2 kJ/mol

---

Reactions of C=NC(=S)C1(C)C=CN1
→ C=NC(=S)/C(C)=C\C=N: activation energy 115 ± 3 kJ/mol, reaction energy -75 ± 3 kJ/mol
→ CC1=CC(CN=C=S)N1: activation energy 115 ± 3 kJ/mol, reaction energy -85 ± 3 kJ/mol
→ C=NC(=S)/C(C)=C/C=N: activation energy 130 ± 3 kJ/mol, reaction energy -84 ± 3 kJ/mol
→ C=N[C@]1(S)[C@H]2C=N[C@]21C: activation energy 162 ± 3 kJ/mol, reaction energy +83 ± 3 kJ/mol

---

Reactions of CCN/C(=C/S)CC
→ CCNC1(CC)CS1: activation energy 161 ± 2 kJ/mol, reaction energy -1 ± 2 kJ/mol
→ CC/N=C(\CC)CS: activation energy 246 ± 2 kJ/mol, reaction energy +1 ± 2 kJ/mol

---

Reactions of CN(C)/C=N\S.N/C(S)=N\O
→ CN(C)C(NS)O/N=C(\N)S: activation energy 92 ± 3 kJ/mol, reaction energy -53 ± 3 kJ/mol